Reactions found by calculation (gas phase, no zero-point energy; products apart; closed-shell steps only; ±0.6 kcal/mol)

reactant: C/[C:4](=C/[NH:3][NH:2][CH3:1])ON
product: C[CH:4](C=[NH:3])ON.[CH2:1]=[NH:2]
bonds: broken C1-H5, N2-N3; formed C4-H5
reaction energy: -5.5 kcal/mol
barrier: 45.9 kcal/mol

reactant: CNN/C=[C:1](/[CH3:2])[O:3]N
product: CNNC=[C:1]=[CH2:2].N[OH:3]
bonds: broken C1-O3, C2-H4; formed O3-H4
reaction energy: +31.4 kcal/mol
barrier: 80.8 kcal/mol